Calculated reactions, lowest barriers found (gas phase, no zero-point energy; products in contact; closed-shell steps only)

reaction, barrier, reaction energy (eV)
c1ccc([CH+]c2ccncc2)cc1>>C1=CC2C(=C[CH+]1)Cc1ccncc12,3.13 ± 0.04,0.19 ± 0.04
c1ccc([CH+]c2ccncc2)cc1>>C1=C[C@]2([CH+]c3ccncc3)[C@@H]3[C@H]1[C@@H]32,3.63 ± 0.05,3.29 ± 0.04
ClC[CH+]c1ccccc1>>Cl[CH+]Cc1ccccc1,1.07 ± 0.03,1.03 ± 0.03
ClC[CH+]c1ccccc1>>ClC1CC12C=C[CH+]C=C2,1.58 ± 0.03,0.35 ± 0.03
ClC[CH+]c1ccccc1>>ClC[CH+][C@@]12C=C[C@H]3[C@@H]1[C@H]32,3.49 ± 0.03,3.32 ± 0.03
ClC[CH+]c1ccccc1>>ClCC1[C+]2C=CC1C=C2,3.52 ± 0.03,3.16 ± 0.03
c1ccc([CH+]C2CCC2)cc1>>c1ccc([C+]2CCCC2)cc1,0.40 ± 0.02,-1.20 ± 0.02
c1ccc([CH+]C2CCC2)cc1>>C=C.C=C[CH+]c1ccccc1,1.32 ± 0.02,0.68 ± 0.02